Partners for CS(=O)c1ccccn1: lowest computed barriers found (gas phase, electronic energies; reactants and products apart; ±4 kJ/mol)

| partner | products | barrier (kJ/mol) | reaction energy (kJ/mol) |
|---|---|---|---|
| 1,3-butadiene | C=CC1CC2C=CC1C(S(C)=O)=N2 | 122 | -9 |
| ozone | CS(=O)C1=NC=CC2OOOC12 | 62 | -80 |
| hydrogen cyanide | [CH2-][S+](OC=N)c1ccccn1 | 225 | +83 |
| pyrrole | CS(=O)C12C=CC(C=N1)C1NC=CC12 | 165 | +67 |
| diazomethane | CS(=O)C12CN=NC1C=CC=N2 | 89 | -32 |
| vinyl alcohol | CSc1ccccn1.O=CCO | 221 | -96 |
| hydrogen bromide | CS(=O)C1=NC(Br)C=CC1 | 151 | +53 |
| furan | CS(=O)C1=NC2C=CC1C1OC=CC21 | 152 | +38 |
| hydrogen fluoride | CS(=O)C1=CC=CC(F)N1 | 145 | +38 |